Calculated relative energies of isomers, eV (gas phase, electronic energies; best shapes found; ±0.03 eV)

C[C@@H]1S[C@@](C)(CCS)C1=O < C=C[C@@]1(O)SCC[C@@]1(C)S < C=CC(=O)C(C)(S)CCS < C=C[C@@]1(O)S[C@]1(C)CCS < C=C[C@@]1(O)S[C@@]1(C)CCS
0.00, 0.08, 0.36, 0.68, 0.70